Computed reactions, easiest found (gas phase, electronic energies; products apart; from a machine-learned potential, ±0.5 kcal/mol)

# S=C(Cl)[Si@H]1C[C@@H]1Cl
1. C=CCl.S=C=[SiH]Cl; activation energy 28.4 kcal/mol, ΔE = 8.7 kcal/mol
2. S/C(Cl)=[SiH]\C=C\Cl; activation energy 43.5 kcal/mol, ΔE = 9.6 kcal/mol
3. C=C[SiH](Cl)C(=S)Cl; activation energy 45.3 kcal/mol, ΔE = -48.4 kcal/mol
4. S/C(Cl)=[Si]1/CC1Cl; activation energy 46.7 kcal/mol, ΔE = 29.1 kcal/mol  ([1,3] hydrogen shift)